Computed reactions, easiest found (gas phase, no zero-point energy; relative to separate molecules; products apart, ions in contact; closed-shell steps only; from a machine-learned potential)

Reactions of C=[N+](C)[O-].CC(=O)OC(=O)Cc1ccncc1
- CC(=O)OC(=O)C[C@@]12C=CN=C[C@@H]1CN(C)O2: barrier 20.5 ± 1.3 kcal/mol, ΔE = -1.1 ± 1.3 kcal/mol  ([3+2] cycloaddition)
Reactions of C=[N+](C)[O-].CC(=O)OC(C)=O
- CC(=O)OCN(C)OC(C)=O: barrier 13.8 ± 0.8 kcal/mol, ΔE = -23.0 ± 0.8 kcal/mol
Reactions of C=[N+](C)[O-].COCC(=O)OC(C)=O
- C=NC.COCC(=O)OC(=O)OC: barrier 56.5 ± 0.9 kcal/mol, ΔE = -30.1 ± 0.9 kcal/mol
Reactions of CC(=O)OC(=O)Cc1cccs1.O=[O+][O-]
- CC(=O)OC(=O)CC1=C[CH-]C2OOO[S+]12: barrier 10.3 ± 2.3 kcal/mol, ΔE = -2.4 ± 1.1 kcal/mol  ([3+2] cycloaddition)
- CC(=O)OC(=O)/C=C1\C=CC=[S+]1.[O-]OO: barrier 21.9 ± 2.3 kcal/mol, ΔE = -7.6 ± 2.3 kcal/mol  (hydrogen transfer between molecules)
Reactions of CC(=O)OC(=O)CO.O=[O+][O-]
- O=C(CO)OC(=O)COOO: barrier 31.2 ± 2.1 kcal/mol, ΔE = -38.0 ± 0.5 kcal/mol  (addition)
- CC(=O)OOOOC(=O)CO: barrier 50.5 ± 0.4 kcal/mol, ΔE = 5.0 ± 0.5 kcal/mol
Reactions of CC(=O)OC(=O)CC1CO1.O=[O+][O-]
- CC(=O)OC(=O)C[C@@H]1O[C@@H]1OOO: barrier 27.5 ± 2.1 kcal/mol, ΔE = -49.8 ± 0.5 kcal/mol  (addition)